Computed activation energies (gas phase, no zero-point energy; ±3 kJ/mol)

**C=C(C)C(C)(O)NCC**

| product | barrier (kJ/mol) | kind |
|---|---|---|
| C=C(C)C(C)=O.CCN | 162 |  |
| C=C(C)/C(C)=N/CC.O | 196 | loss of water |
| C=C(C)/C(C)=N\CC.O | 206 | loss of water |
| C.C=C(C)C(=O)NCC | 296 | loss of methane |
| CCN1C(C)(C)C1(C)O | 296 |  |
| C=CC.CCNC(C)=O | 299 | loss of propene |
| C.C=C(C)/C(O)=N/CC | 406 | loss of methane |
| C.C=C(C)/C(O)=N\CC | 411 | loss of methane |